Computed barriers and reaction energies (gas phase, electronic energies; products apart; closed-shell steps only; machine-learned potential)

O=[C:4](c1ccccc1)[CH:3]1[CH2:1][O:2]1>>O=[C:4](c1ccccc1)[CH2:1][CH:3]=[O:2]
broken C1–O2, C3–C4; formed C1–C4
barrier 238 ± 9 kJ/mol   reaction energy -104 ± 2 kJ/mol

O=C(c1ccccc1)[CH:3]1[CH2:1][O:2]1>>O=C(c1ccccc1)[C:3]([CH3:1])=[O:2]
broken C1–O2, C3–H4; formed C1–H4
barrier 239 ± 9 kJ/mol   reaction energy -114 ± 2 kJ/mol

N#CC([CH:2]1O[CH2:1]1)=[O:3]>>N#CC1=[CH:2]O[CH2:1][O:3]1
broken C1–C2; formed C1–O3
barrier 191 ± 2 kJ/mol   reaction energy -41 ± 2 kJ/mol

N#CC(=O)[CH:3]1[CH2:1][O:2]1>>N#CC(=O)[C:3]([CH3:1])=[O:2]
broken C1–O2, C3–H4; formed C1–H4
barrier 262 ± 9 kJ/mol   reaction energy -109 ± 2 kJ/mol

N#[C:5][C:4](=O)[CH:3]1[CH2:1][O:2]1>>N#[C:5][CH2:1][CH:3]=[O:2].[O+]#[C-:4]
broken C1–O2, C3–C4, C4–C5; formed C1–C5
barrier 268 ± 2 kJ/mol   reaction energy -113 ± 2 kJ/mol

N#[C:4][C:3](=O)[CH:2]1C[O:1]1>>N#[C:4][CH:2]1C[O:1][C:3]1=O
broken O1–C2, C3–C4; formed O1–C3, C2–C4
barrier 302 ± 2 kJ/mol   reaction energy -127 ± 2 kJ/mol

N#CC([CH:1]1CO1)=[O:2]>>N#C/C(=[C:1]1/CO1)[OH:2]
broken C1–H3; formed O2–H3
barrier 308 ± 2 kJ/mol   reaction energy 64 ± 2 kJ/mol

C[CH:1]([O:2][OH:3])[Si:4](C)(C)C>>C[CH:1]=[O:2].C[Si:4](C)(C)[OH:3]
broken C1–Si4, O2–O3; formed O3–Si4
barrier 103 ± 2 kJ/mol   reaction energy -346 ± 2 kJ/mol

C[Si](C)(C)[CH:1](C)[O:2][OH:3]>>C[Si](C)(C)[C:1](C)=[O:2].[OH2:3]
broken C1–H4, O2–O3; formed O3–H4
barrier 157 ± 9 kJ/mol   reaction energy -231 ± 2 kJ/mol

CC(O[OH:1])[Si:2](C)(C)[CH3:3]>>CC1O[O:1][Si:2]1(C)C.[CH4:3]
broken O1–H4, Si2–C3; formed O1–Si2, C3–H4
barrier 235 ± 2 kJ/mol   reaction energy -6 ± 2 kJ/mol

C[Si](C)(C)[CH:2]([CH3:1])[O:3]O>>C[Si](C)(C)[CH:2]=[CH2:1].O[OH:3]
broken C1–H4, C2–O3; formed O3–H4
barrier 247 ± 3 kJ/mol   reaction energy 76 ± 2 kJ/mol

C[Si](C)(C)[CH:2]([CH3:1])[O:3][OH:4]>>C[Si](C)(C)[CH:2]([O:3][CH3:1])[OH:4]
broken C1–C2, O3–O4; formed C1–O3, C2–O4
barrier 286 ± 3 kJ/mol   reaction energy -205 ± 2 kJ/mol

C[CH:1]([O:2][OH:3])[C:4](C)=O>>C[C:4](=O)[OH:3].C[CH:1]=[O:2]
broken C1–C4, O2–O3; formed O3–C4
barrier 173 ± 1 kJ/mol   reaction energy -265 ± 1 kJ/mol

CC(=O)[CH:2]([CH3:1])[O:3][OH:4]>>CC(=O)[CH:2]([O:3][CH3:1])[OH:4]
broken C1–C2, O3–O4; formed C1–O3, C2–O4
barrier 289 ± 9 kJ/mol   reaction energy -217 ± 1 kJ/mol

CC(OO)C([CH3:1])=[O:2]>>CC(OO)C(=[CH2:1])[OH:2]
broken C1–H3; formed O2–H3
barrier 297 ± 1 kJ/mol   reaction energy 55 ± 1 kJ/mol

CC(O[OH:1])[C:2](N)=[O:3]>>C[C@H]1O[O:1][C@@:2]1(N)[OH:3]
broken O1–H4; formed O1–C2, O3–H4
barrier 182 ± 2 kJ/mol   reaction energy 83 ± 2 kJ/mol

CC(O[OH:1])[C:2](=O)[NH2:3]>>CC1O[O:1][C:2]1=O.[NH3:3]
broken O1–H4, C2–N3; formed O1–C2, N3–H4
barrier 199 ± 2 kJ/mol   reaction energy 89 ± 2 kJ/mol

CC(OO)C([NH2:1])=[O:2]>>CC(OO)C(=[NH:1])[OH:2]
broken N1–H3; formed O2–H3
barrier 199 ± 2 kJ/mol   reaction energy 54 ± 2 kJ/mol

C[CH:1](OO)[C:2](=O)[NH2:3]>>C[CH2:1]OO.O=[C:2]=[NH:3]
broken C1–C2, N3–H4; formed C1–H4
barrier 380 ± 2 kJ/mol   reaction energy 80 ± 2 kJ/mol

CC([O:1][OH:2])[P:3](C)C>>CC([OH:1])[P:3](C)(C)=[O:2]
broken O1–O2, O2–H4; formed O1–H4, O2–P3
barrier 143 ± 9 kJ/mol   reaction energy -394 ± 2 kJ/mol

CP(C)[CH:2]([CH3:1])[O:3]O>>CP(C)[CH:2]=[CH2:1].O[OH:3]
broken C1–H4, C2–O3; formed O3–H4
barrier 267 ± 2 kJ/mol   reaction energy 83 ± 2 kJ/mol